Hydrogen transfer between molecules, calculated (gas phase, electronic energies; relative to the pair in contact; products in contact)

barrier, reaction energy in kJ/mol
C=C[O-].[N-]=[N+]=COC(F)(F)F → C=CO.[N-]=[N+]=[C-]OC(F)(F)F: 7 ± 3, -8 ± 3
C=C[O-].C=[N+]=[N-] → C=CO.[CH-]=[N+]=[N-]: 25 ± 2, +21 ± 2
[BH4-].[N-]=[N+]=Cc1ccc(Cl)cc1 → B.[NH-]/N=C/c1ccc(Cl)cc1: 68 ± 4, +42 ± 4
[CH2-]C#N.[N-]=[N+]=CCCO → CC#N.[N-]=[N+]=CCC[O-]: 10 ± 3, -3 ± 3
CS(=O)(=O)C=[N+]=[N-].C[S-] → CS.CS(=O)([O-])=C=[N+]=[N-]: 13 ± 3, 0 ± 3
C=C[O-].CC#CC=[N+]=[N-] → C=C=O.CC#C/C=N/[NH-]: 94 ± 3, +22 ± 3